Computed reactions, easiest found (electronic energies, gas phase; reactants and products apart; machine-learned potential)

C=C(O)C1(SC)CNC1
1. C=S.CC(O)=C1CNC1; Ea = 46.4 ± 0.6 kcal/mol, energy change 30.2 ± 0.7 kcal/mol
2. C=NC/C(SC)=C(\C)O; Ea = 51.4 ± 2.1 kcal/mol, energy change -11.2 ± 0.6 kcal/mol
3. CSC1(C(C)=O)CNC1; Ea = 59.4 ± 0.7 kcal/mol, energy change -10.5 ± 0.6 kcal/mol  ([1,3] hydrogen shift)
4. CS[C@]12CNC[C@@]1(O)C2; Ea = 61.2 ± 2.1 kcal/mol, energy change -6.6 ± 0.6 kcal/mol
5. C=C=O.CSC1CNC1; Ea = 86.6 ± 0.6 kcal/mol, energy change 20.0 ± 0.6 kcal/mol  (loss of ketene)


FC1CC(Br)=CSN1
1. C=C(Br)C=S.N=CF; Ea = 45.9 ± 0.6 kcal/mol, energy change 25.9 ± 0.6 kcal/mol  (retro-[4+2] cycloaddition)
2. BrC1=CSN=CC1.F; Ea = 47.2 ± 0.6 kcal/mol, energy change 8.3 ± 0.6 kcal/mol  (loss of hydrogen fluoride)
3. C=C(Br)CS/N=C/F; Ea = 71.9 ± 0.6 kcal/mol, energy change 16.4 ± 0.6 kcal/mol
4. N=C(F)CC(Br)C=S; Ea = 78.8 ± 2.1 kcal/mol, energy change -1.9 ± 0.6 kcal/mol
5. C/C(Br)=C\S/N=C/F; Ea = 104.0 ± 0.6 kcal/mol, energy change 15.2 ± 0.6 kcal/mol


CSOC(C)(O)Cl
1. CSOC(C)=O.Cl; Ea = 21.4 ± 0.5 kcal/mol, energy change -1.2 ± 0.5 kcal/mol  (loss of hydrogen chloride)
2. C=C(O)OSC.Cl; Ea = 30.4 ± 0.5 kcal/mol, energy change 23.9 ± 0.5 kcal/mol  (loss of hydrogen chloride)
3. CC(=O)Cl.CSO; Ea = 44.4 ± 0.5 kcal/mol, energy change 7.2 ± 0.5 kcal/mol
4. CC(=O)O.CSCl; Ea = 48.3 ± 2.1 kcal/mol, energy change -12.8 ± 0.5 kcal/mol  (loss of acetic acid)
5. C=S.CC(O)(O)Cl; Ea = 58.8 ± 0.5 kcal/mol, energy change 11.1 ± 0.5 kcal/mol
6. CSOC(O)CCl; Ea = 70.4 ± 0.5 kcal/mol, energy change 6.6 ± 0.5 kcal/mol


COC#CO.NC(F)OCF
1. CO[C][C@H](O)N[C@H](F)OCF; Ea = 51.9 ± 2.2 kcal/mol, energy change -8.7 ± 0.8 kcal/mol  (addition)


ClC1=C2OCC1O2
1. O=C1OCC=C1Cl; Ea = 3.6 ± 2.1 kcal/mol, energy change -137.1 ± 2.1 kcal/mol  (ring opening)


C=C(O)N(O)C(N)F
1. C=C(O)N(O)C=N.F; Ea = 36.6 ± 0.6 kcal/mol, energy change 11.6 ± 0.6 kcal/mol  (loss of hydrogen fluoride)
2. C/C(O)=N\O.N=CF; Ea = 42.1 ± 0.6 kcal/mol, energy change -0.3 ± 0.6 kcal/mol
3. CC(=O)N(O)C(N)F; Ea = 48.1 ± 0.6 kcal/mol, energy change -24.5 ± 0.6 kcal/mol  ([1,3] hydrogen shift)
4. C=C=O.NC(F)NO; Ea = 74.3 ± 0.6 kcal/mol, energy change 11.5 ± 0.6 kcal/mol  (loss of ketene)